Calculated relative energies of isomers, eV (gas phase, electronic energies; best shapes found; from a machine-learned potential, ±0.02 eV)

| isomer | energy |
|---|---|
| CC(=O)NCO/C=N\O | 0.00 |
| CC1(O)NCO/C1=N\O | 0.31 |
| CC(=O)/C(=N/O)OCN | 0.51 |

| isomer | energy |
|---|---|
| CC(O)C(=N)CBr | 0.00 |
| C/N=C(\Br)C(C)O | 0.01 |
| C[C@@H](O)[C@@]1(Br)CN1 | 0.70 |